Calculated barriers (electronic energies, gas phase)

C=C[C@@H](C)[C@@H](N)N(C)C
  C/C=C\C.CN(C)C=N   Ea = 52.4 ± 0.7 kcal/mol
  C=C/C(C)=C/N(C)C.N   Ea = 70.0 ± 0.6 kcal/mol
  C[C@H]1[C@@H](N)N(C)C[C@@H]1C   Ea = 89.5 ± 0.6 kcal/mol
  C/C=C/CC.C/N=C\N   Ea = 91.1 ± 2.1 kcal/mol

NNOC(Br)SBr
  N=N.OC(Br)SBr   Ea = 18.3 ± 0.5 kcal/mol
  N=[NH2+].O=CSBr.[Br-]   Ea = 33.5 ± 2.1 kcal/mol